Loss of water, calculated barrier (electronic energies, gas phase; closed-shell steps only)

barrier in eV
CC(=O)CSC(C)(Cl)CNO>>CC(=O)CSC(C)(Cl)C=N.O  2.68 ± 0.03
CC1(C)OCCC1O>>CC1(C)C=CCO1.O  3.20 ± 0.01
CC(O)(C(F)=S)C1=C(N)C1>>C/C(C(F)=S)=C1/CC1=N.O  2.14 ± 0.03
CCC(Cl)(C#N)C(C)(C)O>>C=C(C)C(Cl)(C#N)CC.O  3.18 ± 0.03
C[Si](C)(Cl)CCCO>>C=CC[Si](C)(C)Cl.O  3.09 ± 0.02
CCNC(C)O>>C=CNCC.O  2.38 ± 0.02
CC1(/C=C/O)CCC[SiH2]1>>C#CC1(C)CCC[SiH2]1.O  3.49 ± 0.03
CP[C@H](C)[C@H](C)[C@H](C)NO>>CP[C@H](C)[C@H](C)C(C)=N.O  2.62 ± 0.03
OCC1=C(Cl)CNS1>>C=C1SNC=C1Cl.O  3.53 ± 0.02
NC[C@](O)(F)[C@H](N)S>>N/C=C(\F)C(N)S.O  3.75 ± 0.02
NC(O)C(=O)CO>>N=CC(=O)CO.O  2.55 ± 0.02
CN(O)CC(C)(O)C(=N)P>>C=NCC(C)(O)C(=N)P.O  2.67 ± 0.03
NCC(O)C(=O)CO>>N/C=C/C(=O)CO.O  3.44 ± 0.02